Loss of methanethiol: 4 computed examples (gas phase, no zero-point energy; products apart; closed-shell steps only; from a machine-learned potential, ±0.7 kcal/mol)

(reaction energy, barrier; kcal/mol)
CCC(CC)CC(C)SC>>C=CCC(CC)CC.CS  24.1  71.8
CSC1(C)NCCC(=O)O1>>C=C1NCCC(=O)O1.CS  23.6  46.5
CSC1(C)NCCC(=O)O1>>CC1=NCCC(=O)O1.CS  9.2  42.4
CC[C@@H](C)[C@](C)(S)SC>>CCC(C)C(C)=S.CS  16.4  37.9